Easiest reactions found, calculated (gas phase, electronic energies; reactants and products apart; closed-shell steps only; machine-learned potential)

From CC#COCl.CC(C)=CF

| product | reaction energy (kJ/mol) | barrier (kJ/mol) | kind |
|---|---|---|---|
| C=C(C)C(F)C(C)=C=O.Cl | -344 ± 3 | 20 ± 9 |  |

From C#CC(C)(F)F.N/C(F)=C/CO

| product | reaction energy (kJ/mol) | barrier (kJ/mol) | kind |
|---|---|---|---|
| CC(F)(F)/C=C/C(N)(F)/C=C/O | -202 ± 4 | 146 ± 4 | addition |
| C=C(OC/C=C(/N)F)C(C)(F)F | -159 ± 4 | 189 ± 4 | addition |

From CC=C=C(Br)NO

| product | reaction energy (kJ/mol) | barrier (kJ/mol) | kind |
|---|---|---|---|
| Br.CC=C=C=NO | 66 ± 2 | 141 ± 3 | loss of hydrogen bromide |
| C/C=C/C(Br)=N/O | -137 ± 2 | 186 ± 2 | [1,3] hydrogen shift |
| C/C=C\C(Br)=N\O | -123 ± 2 | 188 ± 2 | [1,3] hydrogen shift |
| CC=C=C(O)NBr | -75 ± 2 | 241 ± 3 |  |

From CCONC(C)(N)C(C)=S

| product | reaction energy (kJ/mol) | barrier (kJ/mol) | kind |
|---|---|---|---|
| CCON1[C@](C)(N)[C@@]1(C)S | 56 ± 3 | 185 ± 3 |  |
| CC(=N)N.CCOC(C)=S | -156 ± 3 | 194 ± 3 |  |
| CCO/N=C(/C)C(C)=S.N | 24 ± 3 | 217 ± 3 | loss of ammonia |
| CCOC(N)(NC)C(C)=S | -111 ± 3 | 296 ± 3 |  |

From CC[B-]#[O+].O=C1N=CC1F.[C-]#[O+]

| product | reaction energy (kJ/mol) | barrier (kJ/mol) | kind |
|---|---|---|---|
| CCB1OC(=O)[C@H]2[C@H](F)C(=O)N12 | -253 ± 4 | 83 ± 4 |  |

From CC#CN(CC)CCN

| product | reaction energy (kJ/mol) | barrier (kJ/mol) | kind |
|---|---|---|---|
| C=C.CC=C=NCCN | 44 ± 3 | 217 ± 3 | loss of ethylene |
| CCN1[C]C(C)NCC1 | -3 ± 3 | 248 ± 3 |  |
| C/C=C1\NCCN1CC | -140 ± 3 | 331 ± 9 |  |

From C=CBCC(=O)SCCOC

| product | reaction energy (kJ/mol) | barrier (kJ/mol) | kind |
|---|---|---|---|
| C=CBOC(=C)SCCOC | -37 ± 3 | 55 ± 3 | [1,3] shift of a group |
| C=CB1CC(SCCOC)O1 | -76 ± 3 | 189 ± 3 |  |
| C=CBC=C=O.COCCS | 71 ± 3 | 265 ± 3 |  |

From BCC1(CS)CC1

| product | reaction energy (kJ/mol) | barrier (kJ/mol) | kind |
|---|---|---|---|
| BC/C(=C/S)CC | -40 ± 2 | 241 ± 2 |  |
| B/C=C(\CC)CS | -51 ± 2 | 285 ± 2 |  |
| B[C@H]1C[C@]1(C)CS | -24 ± 2 | 323 ± 2 |  |